Calculated reaction path (gas phase, electronic energies; from a machine-learned potential, ±0.6 kcal/mol)

C=C/C=C/C1CO1.[Cl-] → C=C/C=C/C(Cl)C[O-]

16
reactant, positions in Å
C -0.469 -0.434 0.224
C 0.829 -0.215 -0.034
C 1.648 -1.152 -0.780
C 2.950 -0.973 -1.047
C -1.325 0.509 0.966
C -1.696 1.797 0.384
O -0.711 1.734 1.421
H -0.990 -1.332 -0.094
H 1.298 0.694 0.327
H 1.150 -2.048 -1.135
H 3.470 -0.088 -0.705
H 3.517 -1.702 -1.608
H -2.033 0.053 1.644
H -1.307 2.051 -0.595
H -2.637 2.252 0.665
Cl -3.531 -1.921 0.430

16
transition state, 21.6 kcal/mol above the reactant
C -0.532 -0.693 0.330
C 0.648 -0.286 -0.166
C 1.599 -1.212 -0.743
C 2.804 -0.869 -1.225
C -1.576 0.190 0.870
C -1.461 1.652 0.692
O -0.494 1.744 1.657
H -0.782 -1.747 0.307
H 0.916 0.761 -0.091
H 1.296 -2.254 -0.780
H 3.137 0.161 -1.203
H 3.474 -1.605 -1.647
H -2.028 -0.102 1.804
H -1.145 1.909 -0.335
H -2.411 2.171 0.899
Cl -3.284 -0.596 -0.304

16
product, 17.8 kcal/mol relative to the reactant
C -0.622 -0.767 0.186
C 0.610 -0.335 -0.127
C 1.626 -1.229 -0.648
C 2.879 -0.856 -0.947
C -1.700 0.120 0.714
C -1.443 1.632 0.545
O -0.415 1.993 1.327
H -0.872 -1.816 0.052
H 0.845 0.707 0.076
H 1.335 -2.266 -0.797
H 3.197 0.168 -0.807
H 3.603 -1.562 -1.332
H -1.908 -0.082 1.762
H -1.288 1.781 -0.555
H -2.417 2.129 0.765
Cl -3.266 -0.392 -0.148

Changing bonds at start, saddle and product (Å; atoms numbered as listed): C5–O7 1.44, 2.05, 2.35; C5–Cl16 3.33, 2.22, 1.86


C/C(=C/CCO)CCl → C=CC(C)CCl.C=O (loss of formaldehyde)

19
reactant, positions in Å
C 0.033 0.283 -0.813
C 0.049 0.968 0.339
C -0.628 2.299 0.478
C 0.666 -1.045 -1.094
C -0.370 -2.164 -1.069
O -0.964 -2.304 0.211
C 0.750 0.470 1.562
Cl 2.222 1.450 1.900
H -0.530 0.717 -1.635
H -1.130 2.583 -0.444
H 0.101 3.070 0.728
H -1.364 2.280 1.284
H 1.452 -1.273 -0.376
H 1.128 -1.021 -2.083
H 0.101 -3.119 -1.286
H -1.134 -1.980 -1.831
H -1.375 -1.462 0.426
H 0.120 0.579 2.442
H 1.073 -0.560 1.482

19
transition state, 48.0 kcal/mol above the reactant
C 0.448 -0.177 0.914
C 0.059 -0.685 -0.353
C 0.896 -1.790 -0.962
C -0.201 0.893 1.511
C 0.335 2.247 0.188
O 0.226 1.794 -1.008
C -1.413 -0.775 -0.675
Cl -2.198 -2.153 0.174
H 1.466 -0.387 1.228
H 0.812 -1.781 -2.048
H 1.946 -1.670 -0.704
H 0.563 -2.765 -0.609
H 0.193 1.286 2.438
H -1.272 0.987 1.397
H -0.441 2.929 0.541
H 1.335 2.463 0.574
H 0.305 0.438 -0.894
H -1.562 -0.948 -1.736
H -1.959 0.117 -0.388

19
product, 19.5 kcal/mol relative to the reactant
C 0.565 -0.151 0.903
C 0.244 -0.621 -0.486
C 0.882 -1.982 -0.761
C -0.290 0.283 1.829
C 0.116 2.876 -0.121
O -0.096 2.548 -1.262
C -1.232 -0.597 -0.840
Cl -2.194 -1.830 0.041
H 1.623 -0.170 1.146
H 0.709 -2.285 -1.794
H 1.957 -1.938 -0.594
H 0.464 -2.743 -0.106
H 0.068 0.606 2.796
H -1.359 0.301 1.668
H -0.703 3.128 0.569
H 1.137 2.941 0.284
H 0.695 0.104 -1.174
H -1.368 -0.815 -1.894
H -1.681 0.367 -0.618

Changing bonds at start, saddle and product (Å; atoms numbered as listed): C4–C5 1.53, 1.97, 3.27; O6–H17 0.96, 1.36, 2.57; C2–H17 2.82, 1.27, 1.10


C=C/C=C/CC.[OH3+] → C[CH+]/C=C/CC.O (hydrogen transfer between molecules)

20
reactant, positions in Å
C -0.248 0.914 -0.323
C -1.130 -0.088 -0.485
C -0.967 -1.192 -1.434
C 0.190 -1.599 -2.004
C -0.424 2.055 0.620
C 0.723 2.141 1.627
H 0.653 0.930 -0.929
H -2.061 -0.066 0.069
H -1.862 -1.758 -1.664
H 1.120 -1.058 -1.860
H 0.191 -2.404 -2.725
H -0.451 2.975 0.034
H -1.381 1.970 1.133
H 0.743 1.264 2.276
H 1.684 2.218 1.122
H 0.607 3.016 2.262
O 0.455 -2.527 0.628
H 0.207 -2.240 -0.367
H 1.291 -3.013 0.682
H 0.483 -1.732 1.185

20
transition state, 0.2 kcal/mol above the reactant
C -0.325 0.983 -0.331
C -1.176 -0.054 -0.443
C -0.959 -1.196 -1.313
C 0.207 -1.562 -1.916
C -0.527 2.143 0.579
C 0.526 2.154 1.690
H 0.584 0.994 -0.926
H -2.104 -0.040 0.113
H -1.803 -1.867 -1.433
H 1.074 -0.913 -1.911
H 0.213 -2.393 -2.607
H -0.442 3.062 -0.004
H -1.528 2.112 1.005
H 0.426 1.275 2.327
H 1.535 2.171 1.278
H 0.407 3.035 2.316
O 0.780 -2.665 0.465
H 0.415 -2.197 -0.543
H 1.550 -3.242 0.371
H 0.973 -1.991 1.131

20
product, -16.5 kcal/mol relative to the reactant
C -0.194 1.014 -0.331
C -0.968 -0.121 -0.349
C -0.593 -1.260 -1.050
C 0.627 -1.487 -1.827
C -0.520 2.238 0.408
C 0.567 2.507 1.467
H 0.745 1.016 -0.875
H -1.904 -0.132 0.193
H -1.291 -2.086 -1.027
H 1.292 -0.636 -1.908
H 0.351 -1.848 -2.820
H -0.515 3.069 -0.304
H -1.506 2.174 0.861
H 0.607 1.701 2.197
H 1.547 2.614 1.007
H 0.332 3.431 1.987
O -0.001 -3.091 0.898
H 1.147 -2.320 -1.343
H -0.157 -4.037 0.854
H 0.259 -2.939 1.810

Bond lengths, start to saddle to product (Å; atoms in order): O17–H18 1.07, 1.17, 2.63; C4–H18 1.76, 1.53, 1.09